Computed reactions and barriers (gas phase, no zero-point energy; reactants and products apart; closed-shell steps only; machine-learned potential)

reactant: BrC1[CH:3]=N[CH2:4]1.C1CC1S[CH:2]=[NH:1]
product: Br[C@@H]1[C@@H:3]([NH:1][CH2:2]SC2CC2)N=[CH:4]1
bonds: broken C4-H5; formed N1-C3, C2-H5
barrier: 42.0 ± 0.8 kcal/mol
reaction energy: -14.6 ± 0.8 kcal/mol

reactant: BrC1C[N:3]=[CH:2]1.C(SC1CC1)=[NH:1]
product: Br[C@H]1C[NH:3][C@@H:2]1/[N:1]=C\SC1CC1
bonds: broken N1-H4; formed N1-C2, H4-N3
barrier: 44.7 ± 0.8 kcal/mol
reaction energy: -19.2 ± 0.8 kcal/mol

reactant: BrC1[CH:3]=N[CH2:4]1.C1CC1S[CH:2]=[NH:1]
product: Br[C@@H]1[C@@H:3]([C@H:2](SC2CC2)[NH2:1])N=[CH:4]1
bonds: broken C4-H5; formed N1-H5, C2-C3
barrier: 44.8 ± 0.8 kcal/mol
reaction energy: -19.9 ± 0.8 kcal/mol

reactant: BrC1C[N:3]=[CH:2]1.N=CSC1C[CH2:1]1
product: N=CS[C@H]1C[C@@H:1]1[C@@H:2]1[C@@H](Br)C[NH:3]1
bonds: broken C1-H4; formed C1-C2, H4-N3
barrier: 83.2 ± 2.2 kcal/mol
reaction energy: -23.0 ± 0.8 kcal/mol

* * *

reactant: Cl/C=C/[C@:1]12[CH2:2][C@H:3]1[O:4]2
product: Cl/C=C/[C:1](=[CH2:2])[CH:3]=[O:4]
bonds: broken C1-O4, C2-C3
barrier: 15.6 ± 0.5 kcal/mol
reaction energy: -56.9 ± 0.5 kcal/mol

reactant: Cl/C=C/[C@:1]12[CH2:2][C@H:3]1[O:4]2
product: Cl/C=C/[C:1]([CH:3]=[CH2:2])=[O:4]
bonds: broken C1-C2, C3-O4
barrier: 20.1 ± 0.5 kcal/mol
reaction energy: -56.8 ± 0.5 kcal/mol

* * *

reactant: CN=[C:2]=C(C=[CH2:1])C(Cl)OC
product: C/N=[C:2]1\C(C(Cl)OC)=C[CH2:1]1
bonds: formed C1-C2
barrier: 40.9 ± 0.7 kcal/mol
reaction energy: 3.7 ± 0.7 kcal/mol

reactant: COC(Cl)C(=C=[N:2][CH3:3])C=[CH2:1]
product: COC(Cl)/C(C#[N:2])=C/[CH2:1][CH3:3]
bonds: broken N2-C3; formed C1-C3
barrier: 52.7 ± 2.1 kcal/mol
reaction energy: -30.5 ± 0.7 kcal/mol

reactant: C=CC(=[C:1]=NC)[CH:2](Cl)[O:3][CH3:4]
product: C=CC(/[CH:1]=N\C)=[CH:2]\Cl.[O:3]=[CH2:4]
bonds: broken C2-O3, C4-H5; formed C1-H5
barrier: 58.5 ± 0.7 kcal/mol
reaction energy: 9.8 ± 0.7 kcal/mol

reactant: COC(Cl)C(=C=N[CH3:2])C=[CH2:1]
product: COC(Cl)/C([C]N=[CH2:2])=C/[CH3:1]
bonds: broken C2-H3; formed C1-H3
barrier: 61.3 ± 0.7 kcal/mol
reaction energy: 20.4 ± 0.7 kcal/mol

reactant: CN=[C:2]=C(C=[CH2:1])[CH:3]([Cl:4])[O:5][CH3:6]
product: C/N=[C:2](/C(=C/[CH2:1][CH3:6])[CH:3]=[O:5])[Cl:4]
bonds: broken C3-Cl4, O5-C6; formed C1-C6, C2-Cl4
barrier: 78.1 ± 0.7 kcal/mol
reaction energy: -30.2 ± 0.7 kcal/mol

* * *

reactant: FC1=C([SH:3])CO1.OC=[C:2]=C(F)[NH2:1]
product: FC1=C([SH:3])CO1.O/C=[CH:2]\C(F)=[NH:1]
bonds: broken N1-H4, S3-H5; formed C2-H5, H4-S3
barrier: 4.8 ± 0.8 kcal/mol
reaction energy: -36.9 ± 0.8 kcal/mol

reactant: F[C:3]1=[C:4](S)CO1.OC=[C:2]=C(F)[NH2:1]
product: O/C=[C:2](\C(F)=[NH:1])[C@:3]1(F)OC[C@H:4]1S
bonds: broken N1-H5; formed C2-C3, H5-C4
barrier: 26.4 ± 0.8 kcal/mol
reaction energy: -70.6 ± 0.8 kcal/mol

reactant: F[C:2]1=[C:3](S)CO1.OC=C=C(F)[NH2:1]
product: OC=C=C(F)[NH:1][C@@:2]1(F)OC[C@@H:3]1S
bonds: broken N1-H4; formed N1-C2, H4-C3
barrier: 41.0 ± 0.8 kcal/mol
reaction energy: -34.1 ± 0.8 kcal/mol

* * *

reactant: C[C@@H]1C[P:1]2N[C@H:2]2O[C@H]1N
product: C[C@@H]1C[P-:1][NH+]=[CH:2]O[C@H]1N
bonds: broken P1-C2
barrier: 34.5 ± 0.6 kcal/mol
reaction energy: 17.9 ± 0.6 kcal/mol

reactant: C[C@@H]1CP2N[C@H]2[O:1][C@H:2]1[NH2:3]
product: C[C@H](CP1N[C@H]1[OH:1])[CH:2]=[NH:3]
bonds: broken O1-C2, N3-H4; formed O1-H4
barrier: 46.9 ± 0.6 kcal/mol
reaction energy: 8.6 ± 0.6 kcal/mol

reactant: C[C@@H]1CP2[NH:1][C@H:2]2[O:3][C@H]1N
product: C[C@H](CP1=[N:1][CH:2]=1)[C@H](N)[OH:3]
bonds: broken N1-H4, C2-O3; formed O3-H4
barrier: 58.9 ± 0.6 kcal/mol
reaction energy: 16.8 ± 0.6 kcal/mol

* * *

reactant: C#C[C@@:1]1(CC)O[C@@H:2]1C
product: C#C[C-:1](CC)/[O+]=[CH:2]\C
bonds: broken C1-C2
barrier: 53.9 ± 2.0 kcal/mol
reaction energy: 40.1 ± 0.3 kcal/mol

reactant: C#C[C@:1]1([CH2:2]C)[C@@H](C)[O:3]1
product: C#C/[C:1](C(C)[OH:3])=[CH:2]\C
bonds: broken C1-O3, C2-H4; formed O3-H4
barrier: 59.7 ± 0.3 kcal/mol
reaction energy: -14.0 ± 0.3 kcal/mol

reactant: CC[C@@:2]1(C#[CH:1])[C@@H](C)[O:3]1
product: CC[C:2]1=C=[CH:1][O:3]C1C
bonds: broken C2-O3; formed C1-O3
barrier: 62.4 ± 0.3 kcal/mol
reaction energy: 12.6 ± 0.3 kcal/mol

reactant: C#C[C@]1(CC)[O:1][C@H:2]1[CH3:3]
product: C#CC(CC)([OH:1])[CH:2]=[CH2:3]
bonds: broken O1-C2, C3-H4; formed O1-H4
barrier: 63.4 ± 0.3 kcal/mol
reaction energy: -7.1 ± 0.3 kcal/mol

reactant: C#C[C@:1]1([CH2:2]C)[C@@H](C)[O:3]1
product: C#C/[C:1](C(C)[OH:3])=[CH:2]/C
bonds: broken C1-O3, C2-H4; formed O3-H4
barrier: 65.0 ± 0.3 kcal/mol
reaction energy: -11.2 ± 0.3 kcal/mol

* * *

reactant: CNN[CH:1]1N=C(C)[CH2:2]1
product: CNN/[CH:1]=N/C(C)=[CH2:2]
bonds: broken C1-C2
barrier: 26.1 ± 0.6 kcal/mol
reaction energy: -12.2 ± 0.6 kcal/mol

reactant: CNN[CH:1]1[CH2:2][C:3](C)=[N:4]1
product: CNN[CH:1]=[CH2:2].C[C:3]#[N:4]
bonds: broken C1-N4, C2-C3
barrier: 51.9 ± 0.6 kcal/mol
reaction energy: 0.0 ± 0.6 kcal/mol

reactant: CN[NH:1][CH:2]1CC(C)=[N:3]1
product: CN/[N:1]=[CH:2]\CC(C)=[NH:3]
bonds: broken N1-H4, C2-N3; formed N3-H4
barrier: 75.3 ± 0.6 kcal/mol
reaction energy: -15.8 ± 0.6 kcal/mol

reactant: CNNC1CC([CH3:1])=[N:2]1
product: CNNC1CC(=[CH2:1])[NH:2]1
bonds: broken C1-H3; formed N2-H3
barrier: 80.0 ± 0.6 kcal/mol
reaction energy: 4.3 ± 0.6 kcal/mol

* * *

reactant: C[C:2]1([CH3:3])COC(=[CH2:1])[CH:4]1N
product: C[C:2](CO/C([CH3:1])=[CH:4]/N)=[CH2:3]
bonds: broken C2-C4, C3-H5; formed C1-H5
barrier: 69.5 ± 0.7 kcal/mol
reaction energy: 21.0 ± 0.6 kcal/mol

reactant: C=[C:1]1C(N)C(C)(C)[CH2:3][O:2]1
product: C=[CH:1]C(N)C(C)(C)[CH:3]=[O:2]
bonds: broken C1-O2, C3-H4; formed C1-H4
barrier: 110.1 ± 0.6 kcal/mol
reaction energy: 6.1 ± 0.6 kcal/mol